Easiest reactions found, calculated (electronic energies, gas phase; reactants and products apart; closed-shell steps only; machine-learned potential)

Start: CCN(C(N)=S)C(C)=C=CN

| product | barrier (kJ/mol) | reaction energy (kJ/mol) |
|---|---|---|
| CCN(C(=N)[S-])/C(C)=C/C=[NH2+] | 82 ± 3 | -16 ± 3 |
| CC[NH+](C(=N)[S-])C(C)=C=CN | 195 ± 3 | 98 ± 3 |

* * *

Start: CC(C)N(C)/C=C(\Cl)[SiH](C)O

| product | barrier (kJ/mol) | reaction energy (kJ/mol) |
|---|---|---|
| CC(C)N(C)/C=C\[Si](C)(O)Cl | 217 ± 3 | -178 ± 3 |
| C/N=C/[C@@H](Cl)[Si@@H](C)O.C=CC | 225 ± 3 | 75 ± 3 |
| CC(C)/[N+](C)=C\[C@@H](Cl)[Si@H](C)[O-] | 227 ± 3 | 113 ± 3 |
| C/N=C\[C@@H](Cl)[Si@H](C)O.C=CC | 262 ± 3 | 90 ± 3 |
| C/N=C\[C@@H](Cl)[Si@@H](C)O.C=CC | 265 ± 3 | 101 ± 3 |
| C=CC.CN/C=C(\Cl)[SiH](C)O | 305 ± 3 | 66 ± 3 |

* * *

Start: CC1(C)CC1(O)CN

| product | barrier (kJ/mol) | reaction energy (kJ/mol) |
|---|---|---|
| CC(C)(C)C(=O)CN | 275 ± 2 | -81 ± 2 |
| CC(C)(C)/C(O)=C/N | 298 ± 9 | -58 ± 2 |
| C=C(CN)C(C)(C)O | 307 ± 9 | -17 ± 2 |
| C=C(C)C(C)(O)CN | 310 ± 9 | -36 ± 2 |
| C=C(O)C(C)(C)CN | 316 ± 2 | -48 ± 2 |
| CC1(C)C/C1=C\N.O | 345 ± 2 | 84 ± 2 |
| CC1(C)C=C1CN.O | 356 ± 2 | 161 ± 2 |
| CC1(C)CC1=O.CN | 420 ± 2 | 122 ± 2 |

* * *

Start: CNN1BC1C.N#CC(=O)Cl

| product | barrier (kJ/mol) | reaction energy (kJ/mol) |
|---|---|---|
| CNN1[BH-](/[O+]=C(/Cl)C#N)C1C | 37 ± 9 | -18 ± 9 |
| C/C=[N+](\NC)[BH-]1N=C1C(=O)Cl | 62 ± 3 | -134 ± 3 |
| CC1BN1N(C)C(=N)C(=O)Cl | 168 ± 3 | -87 ± 3 |

* * *

Start: CO/C(=C(\C)CN)C(C)C

| product | barrier (kJ/mol) | reaction energy (kJ/mol) |
|---|---|---|
| C/C(=C/C(C)C)CN.C=O | 332 ± 9 | 38 ± 3 |

* * *

Start: [BH3-][O+]1CC1OC

| product | barrier (kJ/mol) | reaction energy (kJ/mol) |
|---|---|---|
| BOCCOC | 86 ± 2 | -227 ± 2 |
| BOC(C)OC | 173 ± 2 | -268 ± 2 |
| BO.C=COC | 189 ± 2 | -187 ± 2 |
| CO[C@@H]1[C@H]2[BH2-][O+]21.[H][H] | 265 ± 2 | 100 ± 2 |